Computed reactions, easiest found (gas phase, electronic energies; relative to separate molecules; products in contact; machine-learned potential)

reaction, barrier, reaction energy (eV)
CC1C=C(Cl)N(O)BC1 >> CC1C=C(Cl)N2[OH+][BH-]2C1  0.87 ± 0.03  0.69 ± 0.03
CC1C=C(Cl)N(O)BC1 >> C[C@@H]1CBN2O[C@]2(Cl)C1  3.60 ± 0.03  0.89 ± 0.03
CC1C=C(Cl)N(O)BC1 >> CC1C=C(Cl)N(BO)C1  3.82 ± 0.09  -2.98 ± 0.03
CC#CC(=O)Br.NN=C=C=O >> CC#CC(=O)/C(=N\N)C(=O)Br  0.04 ± 0.04  -2.23 ± 0.03
CC#CC(=O)Br.NN=C=C=O >> C=C=C=C=O.N/N=C/C#[O+].[Br-]  1.41 ± 0.03  0.23 ± 0.04